Calculated start, saddle point and product (electronic energies, gas phase; machine-learned potential, ±3 kJ/mol)

NC(=O)NC(N)=S → NC(=O)/N=C(\N)S ([1,3] hydrogen shift)

12
reactant, positions in Å
N 0.118 0.527 -0.355
C 0.406 1.142 0.857
S 0.756 2.762 0.868
N 0.374 0.363 1.934
C -0.188 -0.803 -0.578
N -0.391 -1.101 -1.896
O -0.238 -1.646 0.299
H 0.194 1.160 -1.133
H 0.163 -0.620 1.836
H 0.580 0.797 2.815
H -0.643 -0.380 -2.546
H -0.771 -2.015 -2.063

12
transition state, 140 kJ/mol above the reactant
N 0.083 0.498 -0.395
C 0.358 0.990 0.825
S 0.665 2.663 0.611
N 0.379 0.295 1.947
C -0.213 -0.841 -0.600
N -0.429 -1.144 -1.903
O -0.258 -1.683 0.292
H 0.306 1.824 -0.735
H 0.170 -0.694 1.873
H 0.597 0.747 2.814
H -0.525 -0.409 -2.576
H -0.775 -2.060 -2.114

12
product, 47 kJ/mol relative to the reactant
N 0.043 0.397 -0.518
C 0.321 0.944 0.625
S 0.669 2.672 0.659
N 0.377 0.348 1.822
C -0.236 -0.969 -0.537
N -0.478 -1.407 -1.797
O -0.258 -1.738 0.424
H 0.513 2.804 -0.661
H 0.177 -0.647 1.827
H 0.606 0.866 2.648
H -0.570 -0.737 -2.535
H -0.803 -2.346 -1.918

Changing bonds at start, saddle and product (Å; atoms numbered as listed): N1–H8 1.01, 1.39, 2.46; S3–H8 2.62, 1.63, 1.34


COC(=O)NC(=S)NC(C)C → CC(C)N=C=S.COC(=N)O

23
reactant, positions in Å
N -0.364 -0.357 1.774
C -1.019 0.449 0.839
S -2.286 1.384 1.365
N -0.554 0.379 -0.404
C 0.708 -1.181 1.573
O 1.279 -1.370 0.520
O 1.046 -1.763 2.728
C 2.166 -2.653 2.632
C -1.082 1.163 -1.513
C -0.812 0.405 -2.800
C -0.463 2.553 -1.529
H -0.736 -0.291 2.707
H 0.241 -0.231 -0.557
H 1.949 -3.457 1.936
H 3.047 -2.112 2.299
H 2.308 -3.038 3.634
H -2.155 1.253 -1.345
H -1.209 0.956 -3.650
H 0.262 0.279 -2.953
H -1.275 -0.580 -2.779
H -0.649 3.062 -0.586
H 0.613 2.484 -1.691
H -0.895 3.147 -2.334

23
transition state, 196 kJ/mol above the reactant
N -0.485 -0.385 2.117
C -1.465 0.834 0.713
S -2.626 1.594 1.488
N -0.781 0.535 -0.283
C 0.522 -1.115 1.830
O 1.004 -1.173 0.607
O 1.152 -1.860 2.734
C 2.274 -2.630 2.284
C -1.106 1.197 -1.565
C -0.692 0.275 -2.695
C -0.394 2.537 -1.628
H -0.767 -0.413 3.088
H 0.418 -0.550 0.073
H 1.968 -3.342 1.522
H 3.050 -1.980 1.889
H 2.629 -3.150 3.167
H -2.185 1.361 -1.596
H -0.932 0.727 -3.655
H 0.383 0.094 -2.659
H -1.206 -0.683 -2.623
H -0.705 3.175 -0.802
H 0.685 2.393 -1.570
H -0.627 3.042 -2.564

23
product, 152 kJ/mol relative to the reactant
N -0.440 -0.622 2.773
C -2.113 1.385 0.577
S -3.094 1.891 1.683
N -1.325 0.948 -0.229
C 0.481 -1.160 2.093
O 0.643 -0.911 0.789
O 1.385 -2.023 2.583
C 2.365 -2.547 1.686
C -1.128 1.245 -1.654
C -0.506 0.038 -2.327
C -0.262 2.487 -1.783
H -0.392 -0.940 3.734
H -0.060 -0.283 0.539
H 1.894 -3.107 0.882
H 2.973 -1.749 1.267
H 2.978 -3.206 2.290
H -2.112 1.438 -2.084
H -0.368 0.238 -3.388
H 0.467 -0.183 -1.888
H -1.141 -0.839 -2.217
H -0.738 3.343 -1.310
H 0.705 2.320 -1.309
H -0.098 2.716 -2.836

Bond lengths, start to saddle to product (Å; atoms in order): N1–C2 1.40, 2.10, 3.41; N4–H13 1.01, 1.66, 1.93; O6–H13 1.88, 1.01, 0.98